Computed reactant, transition state and product (gas phase, no zero-point energy; from a machine-learned potential, ±3 kJ/mol)

c1csc(C2C[CH+]CCC2)c1 → CCCC1C/C1=C1/C=CC=[S+]1

Start (Å)
C -1.527 -0.436 -0.327
C -1.821 -1.789 0.347
C -1.215 -1.826 1.747
C 0.159 -1.289 1.727
C 0.869 -1.131 0.548
C -0.277 0.239 0.219
C 0.533 1.096 -0.648
C 1.119 2.291 -0.291
C 1.845 2.877 -1.350
C 1.814 2.110 -2.484
S 0.900 0.683 -2.280
H -2.350 0.260 -0.169
H -1.423 -0.571 -1.403
H -2.892 -1.967 0.404
H -1.404 -2.595 -0.253
H -1.806 -1.272 2.479
H -1.165 -2.855 2.123
H 0.570 -0.860 2.636
H 0.650 -1.756 -0.307
H 1.874 -0.739 0.597
H -0.472 0.771 1.149
H 1.015 2.729 0.691
H 2.357 3.823 -1.288
H 2.262 2.321 -3.441

Saddle point (Å), 158 kJ/mol above the start
C -1.687 -0.548 -0.484
C -2.043 -1.597 0.558
C -1.100 -1.444 1.781
C 0.272 -1.049 1.281
C 0.667 -1.626 -0.001
C 0.104 -0.212 -0.065
C 0.851 0.922 -0.601
C 1.026 2.157 -0.022
C 1.778 3.032 -0.841
C 2.148 2.448 -2.022
S 1.596 0.840 -2.150
H -2.295 0.360 -0.474
H -1.516 -0.863 -1.504
H -3.076 -1.468 0.870
H -1.952 -2.592 0.134
H -1.473 -0.686 2.471
H -1.050 -2.385 2.323
H 1.013 -0.665 1.966
H 0.104 -2.439 -0.434
H 1.716 -1.607 -0.256
H -0.881 0.197 0.336
H 0.646 2.417 0.955
H 2.041 4.041 -0.569
H 2.724 2.880 -2.822

Product (Å), 33 kJ/mol from the start
C -2.126 -0.417 -0.545
C -2.022 -1.478 0.542
C -1.003 -1.178 1.633
C 0.461 -1.164 1.212
C 0.987 -1.861 -0.045
C 0.982 -0.410 0.083
C 1.302 0.790 -0.443
C 1.076 2.074 0.126
C 1.515 3.093 -0.687
C 2.076 2.605 -1.877
S 2.067 0.938 -2.005
H -2.280 0.572 -0.112
H -2.963 -0.625 -1.207
H -2.991 -1.574 1.032
H -1.818 -2.456 0.102
H -1.230 -0.215 2.097
H -1.087 -1.930 2.418
H 1.154 -1.168 2.049
H 0.258 -2.283 -0.725
H 1.939 -2.376 -0.010
H -1.233 -0.371 -1.171
H 0.609 2.197 1.091
H 1.448 4.145 -0.457
H 2.494 3.204 -2.672

Bond lengths, start to saddle to product (Å; atoms in order): C1-C6 1.52, 1.87, 3.17; C6-H21 1.09, 1.14, 2.55; C1-H21 2.18, 1.37, 1.09; C4-C6 2.19, 1.59, 1.45